[R]C=CO with methyl vinyl ether (addition): calculated barriers for 7 substituents R (gas phase, no zero-point energy; relative to separate molecules; closed-shell steps only; lowest routes found; ±0.6 kcal/mol)

R = phenoxy: C=COC.O/C=C/Oc1ccccc1 → COCCO/C=C/Oc1ccccc1

R,barrier / kcal/mol,reaction energy / kcal/mol
aminomethyl,64,-11
methylthio,60,-11
allyl,62,-9
phenoxy,61,-10
H,62,-9
silyl,64,-10
dihydroxyboryl,63,-10